Easiest reactions found, calculated (gas phase, electronic energies; reactants and products apart)

product, barrier, reaction energy (kJ/mol)

From CSNC(C)N
CS[N-]C(C)[NH3+]	214 ± 2	204 ± 2  ([1,3] hydrogen shift)
C/C=N/SC.N	217 ± 2	42 ± 2  (loss of ammonia)
CC=N.CSN	251 ± 2	71 ± 2
C.CC(=[NH2+])N[S-]	266 ± 9	5 ± 2  (loss of methane)
C=CN.CSN	281 ± 2	83 ± 2
C.CS/N=C\N	361 ± 2	22 ± 2  (loss of methane)

---

From C=C(S)SC.CC(N)(F)OCl
C=C(SC)SOC(C)(N)F.Cl	178 ± 9	-131 ± 3
CS[C@@](C)(S)N[C@](C)(F)OCl	234 ± 3	-53 ± 3  (addition)
CS[C@@H](S)CN[C@@](C)(F)OCl	241 ± 3	-60 ± 3  (addition)
CS[C@@](C)(S)N[C@@](C)(F)OCl	263 ± 3	-52 ± 3  (addition)